Loss of hydrogen chloride, calculated barrier and reaction energy (gas phase, no zero-point energy; products apart; closed-shell steps only; from a machine-learned potential)

(barrier, reaction energy; kcal/mol)
NNC(S)(Cl)Br → Cl.NNC(=S)Br: 20.7 ± 0.4, -4.0 ± 0.4
C=C(C)C(N)(Cl)Cl → C=C(C)C(=N)Cl.Cl: 30.0 ± 0.5, 5.5 ± 0.5
C=NCC(=O)/C(C)=N/C(=S)Cl → C=NCC(=O)C(=C)N=C=S.Cl: 34.4 ± 0.8, 1.3 ± 0.8
CCCN(CCl)C(O)C=O → Cl.O=CC(O)N1CCCC1: 53.9 ± 0.7, 3.0 ± 0.7
S=C1CC1(S)Cl → Cl.S=C1C=C1S: 55.7 ± 0.4, 11.2 ± 0.4
CC1CSCN(Cl)C1 → CC1C=NCSC1.Cl: 58.8 ± 2.1, -10.3 ± 0.6